Lowest calculated barriers found (electronic energies, gas phase; products apart; closed-shell steps only)

FC(CS)C1NN1
→ N=C(N)C(F)CS: ΔE -45.2 ± 0.5 kcal/mol   activation energy 43.2 ± 0.5 kcal/mol
→ F.S/C=C/C1NN1: ΔE 11.7 ± 0.5 kcal/mol   activation energy 64.8 ± 0.5 kcal/mol  (loss of hydrogen fluoride)
→ F.SCC=C1NN1: ΔE 21.9 ± 0.5 kcal/mol   activation energy 78.7 ± 0.5 kcal/mol  (loss of hydrogen fluoride)
→ C=C(F)C1NN1.S: ΔE 20.1 ± 0.5 kcal/mol   activation energy 80.6 ± 2.1 kcal/mol  (loss of hydrogen sulfide)